Calculated relative energies of isomers, kcal/mol (electronic energies, gas phase; best shapes found; from a machine-learned potential, ±0.7 kcal/mol)

C/N=C(/CS(C)=O)C(N)=O  0
C=N/C(CS(C)=O)=C(/N)O  12
C/N=C(/CS(C)=O)C(=N)O  15
C[N-]/C(=C\[S+](C)O)C(N)=O  21
[CH2-][S+](O)C/C(=N/C)C(N)=O  32
[CH2-][S+]1C/C(=N/C)C(N)(O)O1  38